Lowest calculated barriers found (electronic energies, gas phase; relative to separate molecules; ±0.8 kcal/mol)

Start: C#CCN(C)P.CC(F)C(=O)O
- C=C(CN(C)P)OC(=O)C(C)F: activation energy 36 kcal/mol, ΔE -27 kcal/mol  (addition)
- CC(F)C(O)(O)C=C=CN(C)P: activation energy 38 kcal/mol, ΔE -8 kcal/mol  (addition)
- C#CCN(C)PC(O)(O)C(C)F: activation energy 71 kcal/mol, ΔE -1 kcal/mol  (addition)
- CC(C(=O)O)/C(=C\F)CN(C)P: activation energy 85 kcal/mol, ΔE -38 kcal/mol